Substituent effects on [R]C=CCOCC=C, calculated (gas phase, electronic energies; lowest routes found; machine-learned potential)

R = acetamido: C=CCOC/C=C/NC(C)=O → CC(=O)NC1C=COCCC1

R,barrier / eV,reaction energy / eV
H,2.01 ± 0.01,-1.02 ± 0.01
methyl,2.04 ± 0.01,-0.96 ± 0.01
trifluoromethyl,1.95 ± 0.03,-1.10 ± 0.03
tert-butyl,2.07 ± 0.02,-0.83 ± 0.02
propargyl,2.06 ± 0.02,-1.03 ± 0.02
chloro,2.01 ± 0.02,-1.05 ± 0.02
mercapto,2.06 ± 0.02,-0.95 ± 0.02
chloromethyl,2.00 ± 0.03,-1.02 ± 0.03
2-hydroxyethyl,2.07 ± 0.02,-0.89 ± 0.02
hydroxymethyl,2.05 ± 0.02,-0.98 ± 0.02
isopropenyl,2.14 ± 0.02,-0.77 ± 0.02
aminomethyl,2.02 ± 0.03,-0.98 ± 0.03
acetamido,2.14 ± 0.03,-0.89 ± 0.03